Calculated reactions, lowest barriers found (electronic energies, gas phase; reactants and products apart; closed-shell steps only; from a machine-learned potential)

product, barrier, reaction energy (kcal/mol)

C#C/C=C(\O)C(=C)CC
C#CCC(=O)C(=C)CC	65 ± 1	-1 ± 1  ([1,3] hydrogen shift)

CNC.CS(=O)(=O)C1CO1
CN(C)CC=O.CS(=O)O	12 ± 1	-16 ± 1
CN(C)S(C)(=O)(O)C1CO1	54 ± 1	+50 ± 1  (addition)
C.CN(C)S(=O)(=O)C1CO1	79 ± 1	-8 ± 1

C=CC(C)(C)C(C)F
C=CC(C)(C)C=C.F	59 ± 1	+17 ± 1  (loss of hydrogen fluoride)
C=CF.CC=C(C)C	65 ± 1	+26 ± 1
CC1C=CC1(C)C.F	93 ± 1	+22 ± 1  (loss of hydrogen fluoride)
CC1(C)CCCC1F	109 ± 1	-16 ± 1
C=CC(C)C.C=CF	112 ± 1	+29 ± 1

CS.N#Cc1ccc(C2CO2)cc1
CSC(=N)c1ccc(C2CO2)cc1	49 ± 1	-11 ± 1  (addition)
CS[C@H]1CC([C@H]2CO2)=CC=C1C#N	59 ± 2	+9 ± 1  (addition)

OCC1CO1
[CH2-]/[O+]=C\CO	60 ± 1	+47 ± 1  (ring opening)
O=CCCO	60 ± 2	-23 ± 1
CC(=O)CO	63 ± 2	-29 ± 1
O/C=C/CO	66 ± 1	-13 ± 1
O/C=C\CO	67 ± 1	-15 ± 1
C=CO.C=O	70 ± 1	+6 ± 1  (loss of formaldehyde)
OC1COC1	74 ± 1	+1 ± 1
[CH2-]/[O+]=C/CO	82 ± 1	+48 ± 1  (ring opening)
C=[O+][CH-]CO	82 ± 1	+47 ± 1  (ring opening)
COC1CO1	85 ± 1	+7 ± 1
C=C1CO1.O	85 ± 1	+20 ± 1  (loss of water)
C1CO1.C=O	93 ± 1	+23 ± 1  (loss of formaldehyde)
O=CC1CO1.[H][H]	95 ± 1	+27 ± 1  (loss of hydrogen)

CC=C=C=C(CO)PC
C/C=C\C#CPC.C=O	39 ± 1	+8 ± 1  (loss of formaldehyde)
CCC#C/C(CO)=P/C	50 ± 1	-8 ± 1  ([1,5] hydrogen shift)
C/C=C/C1=P(C)=C1CO	55 ± 2	-11 ± 1
CC=C=CC1(PC)CO1	72 ± 1	+6 ± 1

C=COC.O=C(O)CC1CO1
CO[C@H](C)OC(=O)C[C@H]1CO1	25 ± 1	-20 ± 1  (addition)
COCCOC(=O)CC1CO1	48 ± 1	-10 ± 1  (addition)

C/C(=N\O)C(C)CO
C/C=C(\C)NO.C=O	44 ± 1	+36 ± 1  (loss of formaldehyde)
C/C(CO)=C(\C)NO	71 ± 1	+18 ± 1  ([1,3] hydrogen shift)
C[C@@H](CO)[C@H](C)N=O	87 ± 1	+21 ± 1  ([1,3] hydrogen shift)
C.CC1CO/C1=N\O	113 ± 1	+28 ± 1  (loss of methane)